Addition, calculated reaction energy and barrier (gas phase, electronic energies; relative to separate molecules; closed-shell steps only; from a machine-learned potential)

reaction energy, barrier in kJ/mol
C=C=NC(=O)Br.OC1=NCNO1 → C=C(/N=C(\[O-])Br)[N+]1=C(O)ONC1: -54 ± 4, 9 ± 4
FC=C=NCCl.SC1=CC=CC1 → F/C=C(/NCCl)C1C=CC(S)=C1: -165 ± 4, 97 ± 4
C#[N+][O-].OCBr → O/N=C\OCBr: -101 ± 2, 125 ± 2
C1=CCC=C1.C=C(C)CO → CC(CO)CC1C=CC=C1: -89 ± 2, 136 ± 2
CC(C)=C1OO1.CCC(C)=O → C=C(C)C1(C(C)(O)CC)OO1: -77 ± 2, 152 ± 2
C1=COCN1.CSN(C)C=N → CSN(C)C(N)N1C=COC1: -28 ± 3, 160 ± 3
B.OCCc1ccccc1 → BC1C=CCC(CCO)=C1: +4 ± 3, 160 ± 3
COO.CS(=O)(=O)CO → COOS(C)(=O)(O)CO: +143 ± 3, 163 ± 3
C/N=C\SN.C=C(C)SCC → C=NC(SN)C(C)(C)SCC: -74 ± 3, 167 ± 3
C=CCO.P → CC(P)CO: -110 ± 1, 193 ± 1
C=CC(=C)OC.CO → C=CC(C)(OC)OC: -72 ± 1, 193 ± 1
OCc1ccc(C(F)(F)F)cc1.[SiH4] → OC[C@@H]1C=C[C@]([SiH3])(C(F)(F)F)C=C1: +16 ± 4, 206 ± 4
C1=CCC=C1.OCc1ccncc1 → OCc1ccncc1C1C=CCC1: -84 ± 4, 209 ± 4
COC(=O)CO.c1cc[nH]c1 → COC(O)(CO)n1cccc1: +10 ± 3, 210 ± 3
C=C/C=C/OC.OCCF → C=CCC(OC)OCCF: -57 ± 3, 213 ± 3
C=P.CO → OCCP: -112 ± 1, 228 ± 1
C=CC=C.OCO → C/C=C\COCO: -52 ± 1, 229 ± 1
C#[N+][O-].COCCO → OCCOC/C=N\O: -137 ± 2, 229 ± 2
C=CC(=C)C.OCOc1ccccc1 → CC(C)=CCOCOc1ccccc1: -57 ± 2, 230 ± 2
C=C(C)CO.Oc1ccccc1 → CC(CO)COc1ccccc1: -58 ± 2, 230 ± 2
BO.C=CCO → BOCCCO: -64 ± 2, 237 ± 2
C=CCO.CO → CC(CO)CO: -124 ± 1, 250 ± 8
F.N#Cc1ccc(CO)cc1 → N#CC1(F)C=CC(CO)=CC1: +108 ± 3, 287 ± 3
C=CCO.Oc1ccccc1 → C=CCOC1CC=CC=C1O: +66 ± 2, 288 ± 2
COCO.c1c[nH]cn1 → CO[C@H](O)[C@@H]1C=NCN1: +4 ± 3, 311 ± 3